FC(F)C1=CCC1 with 14 partners: lowest calculated barriers found (electronic energies, gas phase; relative to separate molecules; closed-shell steps only; ±0.7 kcal/mol)

- dimethylborane → CB(C)[C@H]1CC[C@@H]1C(F)F (barrier 2 kcal/mol, reaction energy -39 kcal/mol)
- formonitrile oxide → FC(F)[C@]12C=NO[C@H]1CC2 (barrier 12 kcal/mol, reaction energy -52 kcal/mol)
- cyclopentadiene → FC(F)[C@]12CC[C@H]1[C@H]1C=C[C@@H]2C1 (barrier 16 kcal/mol, reaction energy -34 kcal/mol)
- methylenetrimethylphosphorane → CP1(C)(C)CC2(C(F)F)CCC21 (barrier 24 kcal/mol, reaction energy -15 kcal/mol)
- pyridine → FC(F)[C@]12CC[C@H]1[C@H]1C=C[C@@H]2C=N1 (barrier 26 kcal/mol, reaction energy -13 kcal/mol)
- vinyl alcohol → O=CC[C@H]1CC[C@@H]1C(F)F (barrier 26 kcal/mol, reaction energy -39 kcal/mol)
- phenol → OC1=C[C@H]2C=C[C@@H]1[C@]1(C(F)F)CC[C@H]21 (barrier 31 kcal/mol, reaction energy -7 kcal/mol)
- acetic acid → CC(=O)O[C@H]1CC[C@@H]1C(F)F (barrier 33 kcal/mol, reaction energy -24 kcal/mol)
- formic acid → O=CO[C@H]1CC[C@@H]1C(F)F (barrier 33 kcal/mol, reaction energy -24 kcal/mol)
- boron trifluoride → FB(F)[C@H]1CC[C@]1(F)C(F)F (barrier 35 kcal/mol, reaction energy 11 kcal/mol)
- hydrazine → NN[C@H]1CC[C@@H]1C(F)F (barrier 40 kcal/mol, reaction energy -28 kcal/mol)
- methylamine → CN[C@H]1CC[C@@H]1C(F)F (barrier 42 kcal/mol, reaction energy -26 kcal/mol)
- hydroxylamine → ON[C@H]1CC[C@@H]1C(F)F (barrier 43 kcal/mol, reaction energy -29 kcal/mol)
- imidazole → FC(F)C1=CC[C@H]1[C@@H]1CN=CN1 (barrier 44 kcal/mol, reaction energy -5 kcal/mol)